Loss of chloromethane, calculated (gas phase, electronic energies; closed-shell steps only; ±3 kJ/mol)

(barrier; kJ/mol)
CN(C)CC(=O)C(N)CCl → CCl.CN(C)CC(=O)C=N: 472
C/C(=C\N)COCCl → C/C(C=O)=C\N.CCl: 366
COC(Cl)COC(N)=O → CCl.NC(=O)OCC=O: 323
CCCC(CCl)NC → CCC/C=N/C.CCl: 344